[1,3] shift of a group, calculated barrier and reaction energy (gas phase, no zero-point energy; closed-shell steps only; machine-learned potential)

(barrier, reaction energy; kcal/mol)
- O=C(Cl)NC(=O)O/C=C/S → O=CC(S)C(=O)NC(=O)Cl: 59.9 ± 0.7, -3.5 ± 0.7
- CS(=O)(=O)CB(O)O → C=S(C)(=O)OB(O)O: 32.6 ± 0.6, 24.9 ± 0.6
- C#CC1CC1=S → C#CC1SC1=C: 23.3 ± 0.4, -8.8 ± 0.4
- CC1CN1C(S)=C=O → CC1CC(=O)C(S)=N1: 42.5 ± 2.1, -52.4 ± 0.6
- CC(=O)NC1=C[C@@H]2CC[C@H]1C2 → CC(=O)N[C@]12C=CCC[C@H]1C2: 62.3 ± 2.1, 12.1 ± 0.8